Reactions found by calculation (gas phase, no zero-point energy; reactants and products apart; closed-shell steps only)

reactant: C/[CH:1]=C/[C:2](C=S)(NN)[NH:3][NH2:4]
product: C[CH2:1]/C=[C:2](/C=S)NN.[NH:3]=[NH:4]
bonds: broken C2–N3, N4–H5; formed C1–H5
barrier: 43.3 ± 0.7 kcal/mol
reaction energy: 17.6 ± 0.7 kcal/mol

reactant: C/C=C/C(NN)([CH:1]=[S:2])[NH:3][NH2:4]
product: C/C=C/C(NN)([CH2:1][SH:2])[N:3]=[NH:4]
bonds: broken N3–H5, N4–H6; formed C1–H5, S2–H6
barrier: 45.0 ± 0.7 kcal/mol
reaction energy: -2.1 ± 0.7 kcal/mol

reactant: C/C=C/[C:1](NN)([CH:2]=S)[NH:3]N
product: C/C=C/[C:1](NN)=[N:3]/N.S=[CH2:2]
bonds: broken C1–C2, N3–H4; formed C2–H4
barrier: 58.2 ± 0.8 kcal/mol
reaction energy: 12.7 ± 0.7 kcal/mol

reactant: C/C=C/[C:1](NN)([CH:2]=S)[NH:3]N
product: C/C=C/[C:1](NN)=[N:3]\N.S=[CH2:2]
bonds: broken C1–C2, N3–H4; formed C2–H4
barrier: 59.1 ± 0.7 kcal/mol
reaction energy: 9.9 ± 0.7 kcal/mol

reactant: C/C=C/C(NN)(N[NH2:2])[CH:1]=S
product: C/C=C/C(NN)([NH+]=[NH:2])[CH2:1][S-]
bonds: broken N2–H3; formed C1–H3
barrier: 78.5 ± 2.1 kcal/mol
reaction energy: 37.6 ± 2.1 kcal/mol

reactant: C/[CH:1]=[CH:2]/C(C=S)(NN)N[NH2:3]
product: C[CH2:1][C@@H:2]1[C@@](C=S)(NN)N[NH:3]1
bonds: broken N3–H4; formed C1–H4, C2–N3
barrier: 96.1 ± 0.7 kcal/mol
reaction energy: 3.4 ± 0.7 kcal/mol

reactant: CO[NH:4][C:3](C)(Br)[P:2](Cl)C#[CH:1]
product: CO/[N:4]=[C:3](\C)Br.Cl[P:2]=C=[CH2:1]
bonds: broken P2–C3, N4–H5; formed C1–H5
barrier: 40.1 ± 0.7 kcal/mol
reaction energy: 12.5 ± 0.7 kcal/mol

reactant: C#C[P:1](Cl)[C:2](C)(Br)[NH:3][O:4]C
product: C#C[P:1](Cl)[O:4]C.C[C:2](Br)=[NH:3]
bonds: broken P1–C2, N3–O4; formed P1–O4
barrier: 56.6 ± 0.8 kcal/mol
reaction energy: -34.4 ± 0.7 kcal/mol

reactant: CONC(Br)(P(Cl)C#[CH:1])[CH3:2]
product: CONC1(Br)P(Cl)#C[CH2:1][CH2:2]1
bonds: broken C2–H3; formed C1–C2, C1–H3
barrier: 82.6 ± 0.7 kcal/mol
reaction energy: 46.4 ± 0.7 kcal/mol

reactant: C(N=[NH:4])=[CH2:3].C=C(N)N[C:2]#[CH:1]
product: C=C(N)N[C:2]1=[CH:1][CH2:3]C=N[NH:4]1
bonds: formed C1–C3, C2–N4
barrier: 22.4 ± 0.7 kcal/mol
reaction energy: -68.0 ± 0.7 kcal/mol

reactant: C(N=[NH:4])=[CH2:3].C=C(N)N[C:2]#[CH:1]
product: C=C(N)N[C:2]1=[CH:1][NH:4]N=C[CH2:3]1
bonds: formed C1–N4, C2–C3
barrier: 23.1 ± 0.7 kcal/mol
reaction energy: -67.5 ± 0.7 kcal/mol

reactant: COC(=O)C([CH2:1][S:3][CH3:4])=[S:2]
product: COC(=O)C(=[CH2:1])[SH:2].[S:3]=[CH2:4]
bonds: broken C1–S3, C4–H5; formed S2–H5
barrier: 37.0 ± 0.6 kcal/mol
reaction energy: 25.8 ± 0.6 kcal/mol

reactant: COC(C(=S)[CH2:1]SC)=[O:2]
product: CO/C(=C([S-])\[CH:1]=[S+]\C)[OH:2]
bonds: broken C1–H3; formed O2–H3
barrier: 49.2 ± 0.6 kcal/mol
reaction energy: 33.3 ± 0.6 kcal/mol

reactant: COC(=O)C([CH2:1]SC)=[S:2]
product: COC(=O)/C(=[CH:1]\SC)[SH:2]
bonds: broken C1–H3; formed S2–H3
barrier: 59.7 ± 0.6 kcal/mol
reaction energy: -1.6 ± 0.6 kcal/mol

reactant: CSCC(=[S:1])[C:2](=O)[O:3][CH3:4]
product: CSCC([SH:1])=[C:2]=O.[O:3]=[CH2:4]
bonds: broken C2–O3, C4–H5; formed S1–H5
barrier: 60.1 ± 0.7 kcal/mol
reaction energy: 34.7 ± 0.6 kcal/mol

reactant: CO[C:3]([C:1](CS[CH3:5])=[S:2])=[O:4]
product: CO[C:3]1([OH:4])[C:1]2(CS[CH2:5]2)[S:2]1
bonds: broken C5–H6; formed C1–C5, S2–C3, O4–H6
barrier: 68.8 ± 0.6 kcal/mol
reaction energy: 20.8 ± 0.7 kcal/mol